Lowest calculated barriers found (electronic energies, gas phase; products apart; closed-shell steps only)

Reactions of C=C=C=C(N)N(C)N
* C=C=C/C(N)=[N+](/C)[NH-], barrier 27.8 ± 0.6 kcal/mol, energy change 6.2 ± 0.6 kcal/mol
* CC#CC(=N)N(C)N, barrier 38.0 ± 0.6 kcal/mol, energy change -15.1 ± 0.6 kcal/mol
* C=C=CC(=N)N(C)N, barrier 41.8 ± 0.6 kcal/mol, energy change -14.2 ± 0.6 kcal/mol
* C=C=C=C([NH-])[NH+](C)N, barrier 45.7 ± 0.6 kcal/mol, energy change 29.9 ± 0.6 kcal/mol

---

Reactions of CCC(C(=N)N)N(C)C
* CCC(=C(N)N)N(C)C, barrier 65.9 ± 0.6 kcal/mol, energy change 8.5 ± 0.6 kcal/mol
* CCC(C#N)N(C)C.N, barrier 66.6 ± 0.6 kcal/mol, energy change 9.0 ± 0.6 kcal/mol
* CCCN(C)C.N=C=N, barrier 98.7 ± 0.6 kcal/mol, energy change 23.7 ± 0.6 kcal/mol

---

Reactions of COC1(C#CN=S)CC[SiH2]1
* CO[C@]12CC[Si@H]1C2=C=NS, barrier 33.0 ± 2.2 kcal/mol, energy change -9.0 ± 2.1 kcal/mol
* C=O.S=NC=C=C1CC[SiH2]1, barrier 39.7 ± 2.1 kcal/mol, energy change 2.0 ± 2.1 kcal/mol

---

Reactions of C=N[C@](C)(/C(C)=N/C)[C@@H](C)F
* C#N.CN/C(C)=C(/C)C(C)F, barrier 44.6 ± 0.8 kcal/mol, energy change 7.3 ± 0.8 kcal/mol

---

Reactions of CCC#CSCC=N
* C=CNC(=C=S)CC, barrier 26.0 ± 0.6 kcal/mol, energy change -4.2 ± 0.6 kcal/mol
* C=C=N.CCC=C=S, barrier 57.0 ± 0.6 kcal/mol, energy change 16.1 ± 0.6 kcal/mol
* CCC1[C]SCC1=N, barrier 63.2 ± 0.6 kcal/mol, energy change 8.2 ± 0.6 kcal/mol
* CC[C-]1C2N=CC[S+]12, barrier 70.7 ± 2.1 kcal/mol, energy change 21.0 ± 0.6 kcal/mol

---

Reactions of CC1=C=CN[C@H](N)[C@H]1[SiH3]
* CC#CC=N.N/C=C/[SiH3], barrier 36.5 ± 0.6 kcal/mol, energy change 7.9 ± 0.7 kcal/mol
* CC(=C=CN)C([SiH3])C=N, barrier 38.7 ± 0.7 kcal/mol, energy change -10.4 ± 0.6 kcal/mol
* CC1=C=C[N-][C@H]([NH3+])[C@H]1[SiH3], barrier 46.5 ± 0.6 kcal/mol, energy change 29.9 ± 0.6 kcal/mol
* CC1=C[C@@H]2N[C@H](N)[C@H]1[SiH2]2, barrier 52.5 ± 0.6 kcal/mol, energy change -38.6 ± 0.6 kcal/mol

---

Reactions of C1=N[C@H]2CCO[C@@H]12
* C#N.C1=COCC1, barrier 53.6 ± 2.1 kcal/mol, energy change -0.3 ± 0.5 kcal/mol
* O=CCC1C=CN1, barrier 58.1 ± 0.5 kcal/mol, energy change 7.0 ± 0.5 kcal/mol
* [C-]#[N+]C1CCOC1, barrier 73.6 ± 0.5 kcal/mol, energy change -4.4 ± 0.5 kcal/mol
* C=C[C@@H]1N=C[C@@H]1O, barrier 82.6 ± 0.5 kcal/mol, energy change 10.3 ± 0.5 kcal/mol
* C1=CN=CCOC1, barrier 93.4 ± 0.5 kcal/mol, energy change -1.5 ± 0.5 kcal/mol

---

Reactions of NC1=NCC1Cl
* C=N/C(N)=C/Cl, barrier 32.4 ± 0.4 kcal/mol, energy change 3.1 ± 0.4 kcal/mol
* N=C1NCC1Cl, barrier 61.0 ± 0.4 kcal/mol, energy change 0.7 ± 0.4 kcal/mol
* NC1=NC1CCl, barrier 61.4 ± 2.1 kcal/mol, energy change 13.2 ± 0.4 kcal/mol
* C=CCl.N#CN, barrier 62.0 ± 2.0 kcal/mol, energy change 10.8 ± 0.4 kcal/mol
* NC1=C(Cl)CN1, barrier 88.2 ± 0.4 kcal/mol, energy change 13.9 ± 0.4 kcal/mol
* N=C=NCCCl, barrier 92.8 ± 0.4 kcal/mol, energy change -5.1 ± 0.4 kcal/mol